Lowest calculated barriers found (gas phase, no zero-point energy; relative to the pair in contact; products in contact; from a machine-learned potential, ±2 kJ/mol)

Reactions of C=[N+]([O-])[O-].ClCBr
  C=[N+]([O-])OCCl.[Br-]   barrier 62 kJ/mol, energy change -76 kJ/mol
  O=[N+]([O-])CCCl.[Br-]   barrier 64 kJ/mol, energy change -210 kJ/mol
  C[N+](=O)[O-].Cl[CH-]Br   barrier 91 kJ/mol, energy change 71 kJ/mol
  C=[N+]([O-])OCBr.[Cl-]   barrier 91 kJ/mol, energy change -48 kJ/mol